Calculated reactions, lowest barriers found (electronic energies, gas phase; reactants and products apart; closed-shell steps only; ±0.6 kcal/mol)

reactant: CC/C=C/N(C)C.[SiH4]
product: CCC[CH-][N+](C)(C)[SiH3]
barrier: 42 kcal/mol
reaction energy: 37 kcal/mol

reactant: CC1(O)CNNCO1
product: CC(=O)CNNCO
barrier: 49 kcal/mol
reaction energy: 8 kcal/mol

reactant: CC1(O)CNNCO1
product: C=NNCC(C)(O)O
barrier: 56 kcal/mol
reaction energy: 3 kcal/mol

reactant: CC1(O)CNNCO1
product: C=C1CNNCO1.O
barrier: 70 kcal/mol
reaction energy: 24 kcal/mol

reactant: CC(=O)N/C=C/N(C)C.NN
product: CC(=O)NCC(NN)N(C)C
barrier: 46 kcal/mol
reaction energy: -18 kcal/mol